Calculated relative energies of isomers, kcal/mol (gas phase, electronic energies; best shapes found; machine-learned potential)

O=C(O)CCSSCS < CSS(=S)CCC(=O)O < OC(O)=CCSSCS
0.0, 8.3 ± 0.6, 23.8 ± 0.6

C1=C=C/C=C\C=C/C=1 < C1=CC=CC2C=CC=12 < C1=C[C@H]2[C@H]3C4=C1[C@H]4[C@@H]23
0.0, 16.1 ± 0.6, 55.8 ± 0.6

CC(=O)CSSCOC(C)=O < CC(=O)OCSS/C=C(\C)O < C=C(O)CSSCOC(C)=O < C=C(O)OCSSCC(C)=O
0.0, 7.2 ± 0.8, 9.7 ± 0.8, 28.2 ± 0.8

CCC1(C(C)=O)CN1N < C=C(O)C1(CC)CN1N < CC/C(CN=[NH2+])=C(/C)[O-]
0.0, 11.5 ± 0.6, 33.0 ± 2.1

CN1SCCSS1 < C=CSSN(C)S < C=CSN(C)SS < C/N=S1\SC1CS
0.0, 12.3 ± 0.5, 13.1 ± 0.5, 24.4 ± 0.5

CSSCc1ccc(Cl)cc1 < ClC1=CCC2=CC1CSSC2 < [CH2-][SH+]SCc1ccc(Cl)cc1
0.0, 32.7 ± 0.8, 49.9 ± 0.8